Addition, calculated (gas phase, electronic energies; relative to separate molecules; closed-shell steps only)

(barrier, reaction energy; kcal/mol)
C=C(O)/N=C/C.OC1(F)NC1=S>>C=C(O)N[C@H](C)SC1=N[C@]1(O)F  2 ± 1  -21 ± 1
Br.COC(=O)OCC(F)F>>COC(O)(Br)OCC(F)F  18 ± 1  10 ± 1
COC(=O)OCC(F)(F)F.O=CO>>COC(O)(OC=O)OCC(F)(F)F  18 ± 1  8 ± 1
COC(=O)OCc1ccc(Cl)cc1.Cl>>COC(O)(Cl)OCc1ccc(Cl)cc1  20 ± 1  11 ± 1
C=C1PCC1=S.CNC#CCO>>C=C1C(=S)CP1C([C]NC)CO  22 ± 1  -16 ± 1
C=C1CNCP1.FC1C=C1S>>F[C@H]1C(=S)[C@H]1C[C@H]1CNCP1  25 ± 1  -28 ± 1
COC(=O)OCN.O=[O+][O-]>>COC(=O)OCNOOO  27 ± 2  -16 ± 1
C=C(C)COC(=O)OC.C=CO>>COC(=O)OCC(C)(C)CC=O  29 ± 1  -32 ± 1
COC(=O)OCC#N.Oc1ccccc1>>COC(=O)OCC(=N)C1C=CC=CC1=O  30 ± 1  8 ± 1
C=P.COC(=O)OCN>>COC(=O)OCNPC  33 ± 1  -30 ± 1
C=CO.COC(=O)OCCF>>C=COC(O)(OC)OCCF  39 ± 1  6 ± 1
COC(=O)OCNC(C)=O.[SiH4]>>COC(O[SiH3])OCNC(C)=O  40 ± 1  -18 ± 1
C=CO.COC(=O)OCC#N>>COC(=O)OC=C=NC(C)O  41 ± 1  6 ± 1
COC(=O)OCCl.NO>>COC(O)(ON)OCCl  43 ± 1  2 ± 1
C=NC(C)(N)S.N[C@H]1C[C@@H]1CO>>C[C@@](N)(S)NCOC[C@H]1C[C@@H]1N  43 ± 1  -14 ± 1
COC(=O)OCC=O.NN>>COC(O)(NN)OCC=O  43 ± 1  0 ± 1
C=[N+](C)[O-].COC(=O)OCF>>CN(O)CCOC(=O)OCF  46 ± 1  -22 ± 1
C=C(C)COC(=O)OC.NO>>COC(=O)OCC(C)CON  52 ± 1  -15 ± 1
CC#CCOC(=O)OC.P>>CC#CCOC(O)(P)OC  58 ± 1  13 ± 1
C=CC(=C)C.COC(=O)OCS(C)(=O)=O>>C=CC(C)(C)OS(C)(=O)=COC(=O)OC  59 ± 1  40 ± 1
COC(=O)OC[SiH3].c1cc[nH]c1>>COC(=O)O[C@H]([SiH3])[C@@H]1C=CCN1  65 ± 1  3 ± 1
CC(=N)C=C=O.[C-]#[N+]C=C=O>>[C-]#[N+]C#COC(C=O)C(C)=N  68 ± 1  24 ± 1
COC(=O)OCOC(C)=O.P>>COC(OP)OCOC(C)=O  70 ± 1  5 ± 1
COC(=O)COC(=O)OC.P>>COC(=O)COC(OC)OP  73 ± 1  6 ± 1
C#CBC=C.NNC1(O)CO1>>C=CBC(=C)NNC1(O)CO1  80 ± 2  -27 ± 1